Calculated start, saddle point and product (electronic energies, gas phase; ±0.5 kcal/mol)

FC1(Cl)N=NC1=S → FC(Cl)=C=S.N#N (retro-[2+2] cycloaddition)

Reactant (Å):
F -0.658 -0.305 1.588
C -0.193 0.331 0.512
Cl 0.622 1.796 0.966
N -1.236 0.537 -0.544
N -0.640 -0.167 -1.423
C 0.478 -0.538 -0.558
S 1.740 -1.481 -0.738

Transition state (Å), 20.7 kcal/mol above it:
F 0.130 -0.349 1.854
C -0.033 0.261 0.699
Cl 0.234 1.954 0.868
N -1.381 0.436 -0.915
N -0.418 0.211 -1.571
C 0.442 -0.455 -0.488
S 1.137 -1.884 -0.643

Product (Å), at -44.4 kcal/mol:
F 0.719 -0.299 2.457
C 0.705 0.032 1.167
Cl 0.448 1.684 0.851
N -2.362 0.854 -1.764
N -1.375 0.658 -2.201
C 0.883 -0.861 0.215
S 1.094 -1.895 -0.923

Changing bonds at start, saddle and product (Å; atoms numbered as listed): C2–N4 1.50, 2.11, 4.32; N5–C6 1.46, 1.54, 3.64